Easiest reactions found, calculated (electronic energies, gas phase; products apart; closed-shell steps only; ±0.6 kcal/mol)

**CC/C(=C(/C)N)C(C)C**

| product | barrier (kcal/mol) | reaction energy (kcal/mol) | kind |
|---|---|---|---|
| C.C=C(C(C)=N)C(C)C | 69 | 13 | loss of methane |
| CCC(C(C)=N)C(C)C | 69 | -4 | [1,3] hydrogen shift |
| C.C=C(N)/C(=C/C)CC | 75 | 16 | loss of methane |